Computed barriers for different R in [R]C1=CCCS1(=O)=O ([1,3] hydrogen shift) (gas phase, no zero-point energy; closed-shell steps only; lowest routes found; from a machine-learned potential, ±0.7 kcal/mol)

R = 2-thienyl: O=S1(=O)CCC=C1c1cccs1 → O=S1(O)=CCC=C1c1cccs1

barrier, kcal/mol
COC(=O)C1=CCCS1(=O)=O → COC(=O)C1=CCC=S1(=O)O: 64.4
O=S1(=O)CCC=C1c1ccccc1 → O=S1(O)=CCC=C1c1ccccc1: 64.7
C#CC1=CCCS1(=O)=O → C#CC1=CCC=S1(=O)O: 64.8
NCC1=CCCS1(=O)=O → NCC1=CCC=S1(=O)O: 64.9
O=S1(=O)CCC=C1c1ccncc1 → O=S1(O)=CCC=C1c1ccncc1: 64.9
O=S1(=O)CCC=C1Br → O=S1(O)=CCC=C1Br: 65.0
O=S1(=O)CCC=C1Cl → O=S1(O)=CCC=C1Cl: 65.1
O=S1(=O)CCC=C1CCl → O=S1(O)=CCC=C1CCl: 65.2
N#CC1=CCCS1(=O)=O → N#CC1=CCC=S1(=O)O: 65.2
O=S1(=O)CCC=C1CF → O=S1(O)=CCC=C1CF: 65.2
O=C(O)C1=CCCS1(=O)=O → O=C(O)C1=CCC=S1(=O)O: 65.3
CS(=O)C1=CCCS1(=O)=O → CS(=O)C1=CCC=S1(=O)O: 65.7
CSC1=CCCS1(=O)=O → CSC1=CCC=S1(=O)O: 65.7
O=S1(=O)CCC=C1c1cccs1 → O=S1(O)=CCC=C1c1cccs1: 66.1
O=S1(=O)CCC=C1CO → O=S1(O)=CCC=C1CO: 66.3
COCC1=CCCS1(=O)=O → COCC1=CCC=S1(=O)O: 66.6
O=S1(=O)CCC=C1B(O)O → O=S1(O)=CCC=C1B(O)O: 66.8
O=S1(=O)CCC=C1OC(F)(F)F → O=S1(O)=CCC=C1OC(F)(F)F: 66.9
CC(=O)OC1=CCCS1(=O)=O → CC(=O)OC1=CCC=S1(=O)O: 67.0
C#CCC1=CCCS1(=O)=O → C#CCC1=CCC=S1(=O)O: 67.6
O=S1(=O)CCC=C1O → O=S1(O)=CCC=C1O: 68.0
O=S1(=O)CCC=C1S → O=S1(O)=CCC=C1S: 68.2